Calculated reactions, lowest barriers found (electronic energies, gas phase; relative to separate molecules; machine-learned potential, ±0.8 kcal/mol)

reaction, barrier, reaction energy (kcal/mol)
CN(C)C(=O)O.O=NC=C=CF >> CN(C)C(O)(O)C(F)C#CN=O  45.1  16.1